Computed reactions and their energies (electronic energies, gas phase; reactants and products apart; closed-shell steps only; from a machine-learned potential)

C1=NCN[SiH2]1.O/C(F)=C\F

| product | reaction energy (kcal/mol) | kind |
|---|---|---|
| C1=NCN[SiH2]1.O=C(F)CF | -24.5 ± 0.7 |  |
| O[C@](F)(CF)[C@@H]1N=CN[SiH2]1 | -51.0 ± 0.7 | addition |
| O[C@H](F)[C@H](F)[Si@H]1C=NCN1 | -36.3 ± 0.7 | addition |

CCCCC(=O)C(C)CS

| product | reaction energy (kcal/mol) | kind |
|---|---|---|
| C/C=C(/O)CCCC.C=S | +39.5 ± 0.7 |  |
| C=CCS.CCCCC=O | +30.9 ± 0.7 |  |
| CCCCC(=O)SCCC | -6.7 ± 0.7 |  |
| CC(=C=O)CS.CCCC | +29.4 ± 0.7 |  |

N#C/N=C(\F)N1COC1

| product | reaction energy (kcal/mol) | kind |
|---|---|---|
| C=N/C(F)=N/C#N.C=O | +12.0 ± 0.6 | retro-[2+2] cycloaddition |

CC(=N)C(=N)N.CNCSCN

| product | reaction energy (kcal/mol) | kind |
|---|---|---|
| CN(CSCN)C(C)(N)C(=N)N | -10.6 ± 0.8 | addition |

NC(CSC#CCl)OC=O

| product | reaction energy (kcal/mol) | kind |
|---|---|---|
| N=CCSC#CCl.O=CO | +16.6 ± 0.7 | loss of formic acid |
| N/C=C/SC#CCl.O=CO | +19.8 ± 0.7 | loss of formic acid |
| C=C(N)OC=O.S=C=CCl | +9.2 ± 0.7 |  |

C=C(C)C#CN(F)CCNO

| product | reaction energy (kcal/mol) | kind |
|---|---|---|
| C=C(C)C#C/N=C/CNO.F | -39.2 ± 0.8 | loss of hydrogen fluoride |
| C#CC(=C)C.ONC/C=N/F | +4.5 ± 0.8 |  |

C#CCC(C)[C+](C)C

| product | reaction energy (kcal/mol) | kind |
|---|---|---|
| C=C1CC1(C)[C+](C)C | -10.7 ± 0.3 |  |
| C[C+]1C(C)CC12CC2 | -14.5 ± 0.3 |  |

S=C/C(S)=N\CCl

| product | reaction energy (kcal/mol) | kind |
|---|---|---|
| C=N/C(S)=C\SCl | +1.8 ± 0.5 | [1,5] shift of a group |